Computed reactions, easiest found (gas phase, no zero-point energy; products apart)

product, reaction energy, barrier (kcal/mol)

CC(C)=C=C(Cl)Cl
C=C(C)C#CCl.Cl	19.6 ± 0.5	54.1 ± 0.5  (loss of hydrogen chloride)
CC(C)(Cl)C#CCl	3.9 ± 0.5	54.5 ± 0.5  ([1,3] shift of a group)

CC(N)(C#CO)N=O
CC1(N)C(=C=O)N1O	-10.9 ± 0.6	34.9 ± 0.6
CC([NH3+])(C#C[O-])N=O	6.2 ± 0.6	35.6 ± 0.6  ([1,5] hydrogen shift)
C=C(N)C#CO.N=O	26.1 ± 2.1	45.3 ± 0.6
CC1(N=O)[C-]=C(O)[NH2+]1	40.3 ± 0.6	46.0 ± 0.6  (ring closure (ring of 4))
CC(N)(C#C[O-])[NH+]=O	1.2 ± 0.6	48.0 ± 0.6  ([1,5] hydrogen shift)
CC(N)(C=C=O)N=O	-32.1 ± 0.6	62.3 ± 0.6

CCCC(=N)S
CCCC(N)=S	-10.9 ± 0.4	27.3 ± 0.4  ([1,3] hydrogen shift)
CCC.N=C=S	5.7 ± 0.4	81.1 ± 0.4
CCC.N#CS	14.1 ± 0.4	104.2 ± 0.5

COC(CN)N=C(O)O
CO.NC/C=N/C(=O)O	12.2 ± 0.6	18.2 ± 0.6  (loss of methanol)
COC(CN)NC(=O)O	-16.4 ± 0.6	33.3 ± 0.6  ([1,3] hydrogen shift)
COC(CN)N=C=O.O	6.2 ± 0.6	46.3 ± 0.6  (loss of water)
C=O.NC/C=N/C(O)O	31.1 ± 0.6	63.9 ± 0.7  (loss of formaldehyde)
CO/C(O)=N\C(O)CN	7.7 ± 0.6	78.8 ± 0.6